Computed reactions, easiest found (gas phase, electronic energies; products apart; closed-shell steps only)

reaction, barrier, reaction energy (kcal/mol)
B/C(C)=C\N=C(/C)CO >> C[C@H]1B[C@](C)(CO)N=C1  21 ± 1  -15 ± 1
B/C(C)=C\N=C(/C)CO >> B[C@]1(C)C=N[C@H](CO)C1  80 ± 1  -6 ± 1
CC[C@]12CN[C@H]1C2 >> CCC1=CNCC1  59 ± 1  -33 ± 1
CC[C@]12CN[C@H]1C2 >> C=C(CC)CC=N  65 ± 2  -24 ± 1
CN[C@]1(F)CC[C@]1(C)S >> CNC1=CCC1(C)S.F  41 ± 1  20 ± 1
CN[C@]1(F)CC[C@]1(C)S >> C/N=C1\CCC1(C)S.F  43 ± 1  15 ± 1
CN[C@]1(F)CC[C@]1(C)S >> C/N=C(\F)CCC(C)S  66 ± 1  -8 ± 1
CN[C@]1(F)CC[C@]1(C)S >> C=C1CCC1(F)NC.S  79 ± 2  28 ± 1
CN[C@]1(F)CC[C@]1(C)S >> CCC(C)(S)/C(F)=N/C  92 ± 1  -5 ± 1